Computed reactions and barriers (gas phase, no zero-point energy; reactants and products apart; machine-learned potential, ±0.6 kcal/mol)

CCO[CH2:2]C#[CH:1].C[C@H]1[C@H](Br)[C:3]1=[S:4] → CCO[CH:2]=C=[CH:1][S:4][C@H:3]1[C@@H](C)[C@@H]1Br (addition): broken C2–H5; formed C1–S4, H5–C3; barrier 15.4 kcal/mol, reaction energy -38.8 kcal/mol

CCOC[C:2]#[CH:1].C[C@@H:3]1C(=[S:4])[C@H]1Br → CCOC[C:2](=[CH2:1])[S:4]C1=[C:3](C)C1Br (addition): broken C3–H5; formed C1–H5, C2–S4; barrier 27.5 kcal/mol, reaction energy -36.4 kcal/mol

* * *

C=C[C:1](C(O)(S)[SH:3])=[O:2] → C=C[C@:1]1([OH:2])[C@@](O)(S)[S:3]1 (rearrangement): broken S3–H4; formed C1–S3, O2–H4; barrier 28.4 kcal/mol, reaction energy 5.7 kcal/mol

C=CC(=O)[C:1](S)([OH:2])[SH:3] → C=CC(=O)[C:1](S)=[S:3].[OH2:2] (loss of water): broken C1–O2, S3–H4; formed O2–H4; barrier 32.7 kcal/mol, reaction energy 3.6 kcal/mol

C=CC(=O)[C:1](O)([SH:2])[SH:3] → C=CC(=O)[C:1](O)=[S:2].[SH2:3] (loss of hydrogen sulfide): broken C1–S3, S2–H4; formed S3–H4; barrier 34.5 kcal/mol, reaction energy 3.4 kcal/mol

C=CC(=O)[C:1](S)([OH:2])[SH:3] → C=CC(=O)[C:1](S)=[O:2].[SH2:3] (loss of hydrogen sulfide): broken C1–S3, O2–H4; formed S3–H4; barrier 47.3 kcal/mol, reaction energy 2.2 kcal/mol

O=[C:2](C=[CH2:1])[C:3](O)(S)[SH:4] → O=[C:2]=C[CH3:1].O[C:3](S)=[S:4] (fragmentation): broken C2–C3, S4–H5; formed C1–H5; barrier 50.5 kcal/mol, reaction energy 8.0 kcal/mol

OC(S)(S)C(C=[CH2:1])=[O:2] → OC(S)(S)C1=C[CH2:1][O:2]1 (ring closure (ring of 4)): formed C1–O2; barrier 56.0 kcal/mol, reaction energy 28.3 kcal/mol

* * *

CB[C:2](=C=[CH2:1])[CH2:3]C=[CH2:4] → CB[C:2]#C[CH2:1][CH2:4]C=[CH2:3] ([3,3] sigmatropic shift): broken C2–C3; formed C1–C4; barrier 33.2 kcal/mol, reaction energy -4.8 kcal/mol

CB[C:2](=C=[CH2:1])C[CH:3]=[CH2:4] → CB[C@@:2]1(C#[CH:1])C[C@@H:3]1[CH3:4] (rearrangement): broken C1–H5; formed C2–C3, C4–H5; barrier 41.3 kcal/mol, reaction energy 4.7 kcal/mol

* * *

F/C([CH2:3][CH2:2][NH2:1])=[N:4]\COCl → FC(=[CH2:3])[NH:4]COCl.[NH:1]=[CH2:2] (fragmentation): broken N1–H5, C2–C3; formed N4–H5; barrier 47.4 kcal/mol, reaction energy 29.1 kcal/mol

F/[C:2](CC[NH2:1])=[N:3]\COCl → F[C:2]1([NH:3]COCl)CC[NH:1]1 (rearrangement): broken N1–H4; formed N1–C2, N3–H4; barrier 58.9 kcal/mol, reaction energy 6.8 kcal/mol

NC[CH2:1]/[C:2](=N/COCl)[F:3] → NC[CH:1]=[C:2]=NCOCl.[FH:3] (loss of hydrogen fluoride): broken C1–H4, C2–F3; formed F3–H4; barrier 61.4 kcal/mol, reaction energy 30.7 kcal/mol

NC[CH2:1]/C(F)=[N:2]/COCl → NC/[CH:1]=C(\F)[NH:2]COCl ([1,3] hydrogen shift): broken C1–H3; formed N2–H3; barrier 73.0 kcal/mol, reaction energy 7.9 kcal/mol